Calculated barriers (gas phase, electronic energies; machine-learned potential, ±0.6 kcal/mol)

**C/C(O)=C(\Cl)OC(C)C**
  C=CC.CC(O)C(=O)Cl   barrier 39.5 kcal/mol
  C.CC(C)OC(Cl)=C=O   barrier 99.6 kcal/mol
**C=CC/C(=C\C=C\C)OC**
  CO[C@@]12C=C[C@@H](C)C[C@@H]1C2   barrier 36.5 kcal/mol